Computed reactions, easiest found (electronic energies, gas phase; reactants and products apart; closed-shell steps only)

reaction, barrier, reaction energy (kcal/mol)
C#COPCF >> C=C=O.FC=P  36.1 ± 0.4  -3.4 ± 0.4
C#COPCF >> O=C=CPCF  45.7 ± 0.4  -33.8 ± 0.4
C#COPCF >> C=[C-]/[O+]=P/CF  47.0 ± 0.5  24.5 ± 2.0
C#COPCF >> C#COCPF  56.0 ± 0.5  -6.6 ± 0.4
C#COPCF >> C#COP=C.F  56.3 ± 0.4  3.7 ± 0.4
O=C1[C@H](F)CS[C@@]1(O)Br >> Br.O=C1SCC(F)C1=O  21.7 ± 0.6  7.6 ± 0.7
O=C1[C@H](F)CS[C@@]1(O)Br >> O=C(Br)C(=O)C(F)CS  51.5 ± 0.6  6.1 ± 0.6
O=C1[C@H](F)CS[C@@]1(O)Br >> O=C(C(O)=S)C(F)CBr  57.8 ± 0.6  5.3 ± 0.6
O=C1[C@H](F)CS[C@@]1(O)Br >> F.O=C1C=CSC1(O)Br  66.9 ± 0.6  3.7 ± 0.6
CCC(O)/C(=N/C)C(C)=N >> C=N/C(=C(/C)N)C(O)CC  35.5 ± 0.7  3.2 ± 0.7
CCC(O)/C(=N/C)C(C)=N >> CCC=O.CN=C=C(C)N  46.7 ± 0.7  32.5 ± 0.7
CCC(O)/C(=N/C)C(C)=N >> CCC(=O)/C(NC)=C(/C)N  51.7 ± 0.7  -12.6 ± 0.7
CCC(O)/C(=N/C)C(C)=N >> C.C=NC(=C=N)C(O)CC  87.8 ± 0.7  34.0 ± 0.7
CCC(O)/C(=N/C)C(C)=N >> C/N=C(/C=O)C(C)=N.CC  97.4 ± 0.7  16.9 ± 0.7
CCC(O)/C(=N/C)C(C)=N >> C.CCC(O)/C(C#N)=N/C  101.3 ± 0.7  5.8 ± 0.7
COC1=CCS1.NOCOC=O >> COC1(OCOCON)C=CS1  57.4 ± 0.8  6.6 ± 0.8
COC1=CCS1.NOCOC=O >> CO/C(=C/CSC=O)OCON  74.8 ± 0.9  -14.2 ± 0.8
CC1C=NOC1=O >> C#N.CC1OC1=O  56.8 ± 0.5  16.5 ± 0.5
CC1C=NOC1=O >> C/C(C=O)=C/N=O  66.2 ± 0.5  40.7 ± 0.5
CC1C=NOC1=O >> CC(=C=O)/C=N\O  70.5 ± 0.5  24.7 ± 0.5
CC1C=NOC1=O >> Cc1cnoc1O  74.3 ± 0.5  3.6 ± 0.5
C=CBOC.CCNSO >> C=C.CCNSOBOC  32.4 ± 0.7  -24.6 ± 0.7
C=CBOC.CCNSO >> CCNSOC(C)BOC  35.4 ± 0.7  -12.8 ± 0.7
C=CBOC.CCNSO >> CCNSC(BOC)CO  46.9 ± 2.1  -21.0 ± 0.7
C=CBOC.CCNSO >> CCN(CCBOC)SO  47.4 ± 0.7  -16.9 ± 0.7
C/N=C\N1C=CCC1 >> C=N[C@H]1[C@H]2CCCN12  56.2 ± 0.6  13.0 ± 0.6
CN1C=CNC1.NCCCCBr >> C=CCCN.CN1CNCC1Br  42.5 ± 0.9  -4.8 ± 0.8
CN1C=CNC1.NCCCCBr >> CN1CN[C@H](Br)[C@H]1CCCCN  51.7 ± 0.8  -26.4 ± 0.8
CO/C=C(/C)O.SCS >> COCC(C)(O)SCS  43.1 ± 0.7  -18.1 ± 0.6
CO/C=C(/C)O.SCS >> CO[C@H](SCS)[C@@H](C)O  46.4 ± 0.6  -20.0 ± 0.6
CO/C=C(/C)O.SCS >> C/C(O)=C/O.CSCS  70.1 ± 0.6  -10.4 ± 0.6
C#CCC1C=C1.OC(O)=CCP >> C#CC[C@H]1C[C@@H]1[C@@H](CP)C(=O)O  9.5 ± 0.8  -75.1 ± 0.8
CCCO/C(Br)=N/C >> C=CC.CNC(=O)Br  43.2 ± 0.6  -1.5 ± 0.6
CCCO/C(Br)=N/C >> CCCN(C)C(=O)Br  54.6 ± 0.6  -19.5 ± 0.6
CCB(C)C(=O)ON >> CCB(C)ON.[C-]#[O+]  14.3 ± 0.6  -18.9 ± 0.6
CCB(C)C(=O)ON >> CCC1(ON)OB1C  63.8 ± 0.6  1.7 ± 0.6